Lowest calculated barriers found (gas phase, electronic energies; products apart; closed-shell steps only)

C=CCC(CO)CC#N

| product | barrier (kcal/mol) | reaction energy (kcal/mol) | kind |
|---|---|---|---|
| C[C@H]1C[C@H](CC#N)CO1 | 55.1 ± 0.6 | -12.3 ± 0.6 |  |
| C=CCC1COC(=N)C1 | 64.7 ± 0.6 | -3.3 ± 0.6 |  |
| OCC1C=C=NCCC1 | 65.2 ± 0.7 | 27.8 ± 0.6 |  |
| N#CCC1CCCOC1 | 71.7 ± 0.7 | -12.9 ± 0.6 |  |
| N#CC[C@H]1CC[C@@H](O)C1 | 88.7 ± 2.1 | -18.8 ± 0.6 |  |
| C=CCCCC#N.C=O | 96.7 ± 0.6 | 19.4 ± 0.6 | loss of formaldehyde |